Lowest calculated barriers found (electronic energies, gas phase; products apart; closed-shell steps only; machine-learned potential)

{"reactant": "CC/C(=C\\CO)CCl", "reactions_kcal_mol": [{"product": "C=C(/C=C/O)CC.Cl", "barrier": 56, "reaction_energy": 10, "error": 1, "type": "loss of hydrogen chloride"}, {"product": "C=C/C(=C/C)CCl.O", "barrier": 65, "reaction_energy": 8, "error": 1, "type": "loss of water"}, {"product": "C=C/C(=C\\C)CCl.O", "barrier": 67, "reaction_energy": 8, "error": 1, "type": "loss of water"}, {"product": "CC[C@H](CCl)[C@@H]1CO1", "barrier": 76, "reaction_energy": 12, "error": 1}, {"product": "C=C=C(CC)CCl.O", "barrier": 79, "reaction_energy": 21, "error": 1, "type": "loss of water"}, {"product": "C.C=C(/C=C/O)CCl", "barrier": 81, "reaction_energy": 13, "error": 1, "type": "loss of methane"}, {"product": "C=C/C(=C\\Cl)CC.O", "barrier": 82, "reaction_energy": 8, "error": 1, "type": "loss of water"}]}
{"reactant": "C=C1CCSCC1=N", "reactions_kcal_mol": [{"product": "C=C(N)C(=C)CC=S", "barrier": 60, "reaction_energy": 20, "error": 1}, {"product": "C=C1CCSC=C1N", "barrier": 66, "reaction_energy": -2, "error": 1, "type": "[1,3] hydrogen shift"}, {"product": "CC12CCSCC1=N2", "barrier": 75, "reaction_energy": 25, "error": 2}, {"product": "C=CC(=C)C(=N)CS", "barrier": 81, "reaction_energy": 18, "error": 1}, {"product": "C=CCCSCC#N", "barrier": 99, "reaction_energy": 7, "error": 1}, {"product": "C=C(C#N)CCSC", "barrier": 101, "reaction_energy": 3, "error": 1}]}